Computed reactions, easiest found (electronic energies, gas phase; products apart; from a machine-learned potential, ±0.5 kcal/mol)

Start: NN1CCOC1S

| product | reaction energy (kcal/mol) | barrier (kcal/mol) |
|---|---|---|
| N[NH+]1CCOC1[S-] | +14 | 27 |
| NN(C=S)CCO | -9 | 35 |
| NNCCOC=S | +3 | 71 |
| [NH3+]N1[CH-]COC1S | +70 | 71 |

Start: CB1CC1=C=CCl

| product | reaction energy (kcal/mol) | barrier (kcal/mol) |
|---|---|---|
| C=BCC#CCCl | +5 | 44 |
| C=BCC=C=CCl | +5 | 50 |
| C#CC1=CB1C.Cl | -2 | 52 |
| C=BC(C)=C=CCl | 0 | 52 |